Calculated reactions (gas phase, no zero-point energy; closed-shell steps only; from a machine-learned potential)

Reactions of CO[C@](O)(ON)O[C@@H](C)S
1. CC=S.COC(O)(O)ON; barrier 51.0 ± 0.7 kcal/mol

Reactions of S=CC1CCCOC1
1. S[C@H]1[C@@H]2CC[C@H]1OC2; barrier 61.7 ± 0.6 kcal/mol
2. C=C(C=S)CCCO; barrier 62.6 ± 0.6 kcal/mol
3. C=CCCCOC=S; barrier 67.5 ± 0.6 kcal/mol
4. C=CCC(C=S)CO; barrier 82.0 ± 0.6 kcal/mol
5. CCCC(C=O)C=S; barrier 92.2 ± 2.1 kcal/mol

Reactions of CC[C@H](CN)[C@@H]1C[C@H](C)C1
1. C=CC.C=CC(CC)CN; barrier 70.5 ± 2.1 kcal/mol  (retro-[2+2] cycloaddition)
2. C=C(CC)[C@@H]1C[C@H](C)C1.N; barrier 73.3 ± 0.8 kcal/mol  (loss of ammonia)
3. CCC(/C=C/C(C)C)CN; barrier 80.2 ± 2.1 kcal/mol

Reactions of C/N=C(/O)CC#CNO
1. CNC(=O)CC#CNO; barrier 33.4 ± 0.6 kcal/mol  ([1,3] hydrogen shift)
2. C/N=C(/O)C=C=C=N.O; barrier 63.0 ± 0.6 kcal/mol  (loss of water)

Reactions of C=C(S)N(P)OC
1. C/C(S)=N/P.C=O; barrier 29.0 ± 0.5 kcal/mol  (loss of formaldehyde)
2. C/C(S)=N\P.C=O; barrier 30.8 ± 0.6 kcal/mol  (loss of formaldehyde)
3. CO/[N+]([PH-])=C(/C)S; barrier 31.0 ± 0.5 kcal/mol  ([1,4] hydrogen shift)
4. C=C([S-])[NH+](P)OC; barrier 37.2 ± 0.5 kcal/mol  ([1,3] hydrogen shift)
5. CON(P)C(C)=S; barrier 43.0 ± 0.5 kcal/mol  ([1,3] hydrogen shift)
6. C=C(S)N=P.CO; barrier 50.1 ± 0.5 kcal/mol  (loss of methanol)

Reactions of C[C@]1(Cl)CC[C@H](N)O1
1. CC1=CCC(N)O1.Cl; barrier 28.5 ± 0.6 kcal/mol  (loss of hydrogen chloride)
2. C=C1CCC(N)O1.Cl; barrier 34.1 ± 0.6 kcal/mol  (loss of hydrogen chloride)
3. CC(=O)C/C=C\N.Cl; barrier 39.9 ± 0.6 kcal/mol  (loss of hydrogen chloride)
4. C=C(Cl)CCC(N)O; barrier 79.7 ± 0.6 kcal/mol
5. CC(N)CCC(=O)Cl; barrier 80.2 ± 0.6 kcal/mol
6. C/C(O)=C/CC(N)Cl; barrier 90.1 ± 0.6 kcal/mol

Reactions of CN[C@H]1CS[C@H]1N=C=CN=O
1. C/N=C\CS/C=N\C=C/N=O; barrier 42.3 ± 0.8 kcal/mol
2. CNC(/C=N\C#CN=O)CS; barrier 58.4 ± 0.8 kcal/mol
3. C=CNC.O=NC=C=NC=S; barrier 62.0 ± 2.2 kcal/mol  (retro-[2+2] cycloaddition)

Reactions of C[C@H]1N[C@H]1P
1. CC(N)C=P; barrier 44.2 ± 0.4 kcal/mol
2. C/C=[NH+]/[CH-]P; barrier 47.4 ± 0.4 kcal/mol  (ring opening)
3. C=CC(N)P; barrier 69.7 ± 0.3 kcal/mol

Reactions of C=C(C)C1(/C=C/O)CC(=O)C1
1. C=C(C)C(=C=CO)CC(C)=O; barrier 55.1 ± 2.1 kcal/mol
2. C=C(C)C1(CC=O)CC(=O)C1; barrier 62.0 ± 0.4 kcal/mol  ([1,3] hydrogen shift)

Reactions of CCOC1(O)ONCOP1C
1. CCOC(=O)P(C)OCNO; barrier 37.6 ± 0.8 kcal/mol
2. CCO.CP1OCNOC1=O; barrier 40.9 ± 0.8 kcal/mol  (loss of ethanol)
3. CCOC1(C)ONCOP1O; barrier 50.7 ± 0.8 kcal/mol
4. C=NOC(O)(OCC)P(C)O; barrier 50.8 ± 0.8 kcal/mol
5. C=PC(O)(OCC)ONCO; barrier 64.0 ± 0.8 kcal/mol
6. C=C.CP1OCNOC1(O)O; barrier 66.1 ± 0.8 kcal/mol  (loss of ethylene)

Reactions of C/C(=C\Br)CCC=N
1. C=CNC(Br)C(=C)C; barrier 44.5 ± 0.6 kcal/mol  ([3,3] sigmatropic shift)
2. C=C1CCCNC1Br; barrier 61.9 ± 0.6 kcal/mol
3. CC1=CCCNC1Br; barrier 72.8 ± 0.6 kcal/mol
4. CC1(CBr)CCC=N1; barrier 78.8 ± 0.6 kcal/mol
5. CC1=C(Br)C(N)CC1; barrier 82.7 ± 0.6 kcal/mol

Reactions of C=CC(=C=O)C1=NCCC1
1. O=C1CC=C1C1=NCCC1; barrier 29.6 ± 0.7 kcal/mol  (ring closure (ring of 4))
2. C=CC(=C=O)/C(=C/C)N=C; barrier 96.0 ± 0.7 kcal/mol